Computed reactions and their energies (electronic energies, gas phase; products apart, ions in contact; closed-shell steps only; ±3 kJ/mol)

reactant: C=C(NN)[C:1](C)(NC)[Br:2]
product: C=C(NN)/[C:1](C)=[NH+]\C.[Br-:2]
bonds: broken C1–Br2
reaction energy: 22 kJ/mol

reactant: CNC(C)(Br)C(=[CH2:1])[NH:2]N
product: CNC(C)(Br)/C([CH3:1])=[N:2]\N
bonds: broken N2–H3; formed C1–H3
reaction energy: -41 kJ/mol

reactant: C[C:2](Br)(C(NN)=[CH2:1])[NH:3][CH3:4]
product: C/[C:2](Br)=C(\NN)[CH3:1].[NH:3]=[CH2:4]
bonds: broken C2–N3, C4–H5; formed C1–H5
reaction energy: 111 kJ/mol


reactant: CN[C@:1](C)([C@@]1(SC)CO1)[Br:2]
product: C/[NH+]=[C:1](/C)C1(SC)CO1.[Br-:2]
bonds: broken C1–Br2
reaction energy: 21 kJ/mol

reactant: CN[C@@](C)(Br)[C@@:1]1([S:2]C)[CH2:3][O:4]1
product: CNC(C)(Br)[C:1]([CH2:3][S:2]C)=[O:4]
bonds: broken C1–S2, C3–O4; formed S2–C3
reaction energy: -103 kJ/mol

reactant: CN[C@@](C)(Br)[C@@:1]1([S:2][CH3:3])C[O:4]1
product: CNC(C)(Br)[C:1](C[O:4][CH3:3])=[S:2]
bonds: broken C1–O4, S2–C3; formed C3–O4
reaction energy: -8 kJ/mol

reactant: CN[C@:1](Br)([CH3:2])[C@@:3]1(SC)C[O:4]1
product: CN[C@:1]1(Br)[C@@:3](SC)([CH3:2])C[O:4]1
bonds: broken C1–C2, C3–O4; formed C1–O4, C2–C3
reaction energy: -23 kJ/mol


reactant: CC1C=C(O)[C:1](=[NH:2])[N:3]1C
product: CC(/C=C(/O)[C:1]#[N:2])[NH:3]C
bonds: broken C1–N3, N2–H4; formed N3–H4
reaction energy: 83 kJ/mol

reactant: CC1N(C)C(=N)C([OH:2])=[CH:1]1
product: CC1N(C)C(=N)C(=[O:2])[CH2:1]1
bonds: broken O2–H3; formed C1–H3
reaction energy: -18 kJ/mol

reactant: C[N:3]1C(=N)C(O)=C[CH:2]1[CH3:1]
product: C[NH:3]C(=N)/C(O)=C\[CH:2]=[CH2:1]
bonds: broken C1–H4, C2–N3; formed N3–H4
reaction energy: 71 kJ/mol

reactant: CN1C(=[NH:2])C(O)=C[CH:1]1C
product: Cn1c([NH2:2])c(O)c[c:1]1C
bonds: broken C1–H3; formed N2–H3
reaction energy: 11 kJ/mol

reactant: CC1C=[C:1](O)[C:2](=[NH:3])N1C
product: CC(/C=[CH:1]/O)N(C)[C:2]#[N:3]
bonds: broken C1–C2, N3–H4; formed C1–H4
reaction energy: 102 kJ/mol